Easiest reactions found, calculated (gas phase, electronic energies; products apart; closed-shell steps only)

reaction, barrier, reaction energy (kcal/mol)
C[C@H]1[C@H]2C=NO[C@@]12C[C@H](C)Cl>>C#N.C/C=C\C(=O)CC(C)Cl  40.2 ± 0.8  -22.2 ± 0.8
C[C@H]1[C@H]2C=NO[C@@]12C[C@H](C)Cl>>C/C=C(\C=C/N=O)CC(C)Cl  56.9 ± 2.1  16.9 ± 2.1
C/C=C(\C)N[SiH3]>>CC/C(C)=N/[SiH3]  65.0 ± 0.4  -0.1 ± 0.4
C/C=C(\C)N[SiH3]>>CC/C(C)=N\[SiH3]  78.9 ± 0.4  0.7 ± 0.4
C/C=C(\C)N[SiH3]>>C.CC=C=N[SiH3]  106.1 ± 0.4  24.8 ± 0.4
C[C@H]1O[C@H](Br)C1=C=S>>CC1OC=C1C(=S)Br  25.8 ± 0.6  -9.7 ± 0.6
C[C@H]1O[C@H](Br)C1=C=S>>CC(Br)C(=C=S)C=O  36.0 ± 0.6  -24.8 ± 0.6
C[C@H]1O[C@H](Br)C1=C=S>>C/C=C(/C=O)C(=S)Br  36.8 ± 0.6  -23.5 ± 0.6
C[C@H]1O[C@H](Br)C1=C=S>>C=COC(Br)C#CS  47.8 ± 0.6  16.7 ± 0.6
C[C@H]1O[C@H](Br)C1=C=S>>CC=O.S=C=C=CBr  47.9 ± 0.6  15.8 ± 0.6
C[C@H]1O[C@H](Br)C1=C=S>>CC1=C(C=S)C(Br)O1  77.5 ± 0.6  -8.4 ± 0.6
C/C(CO)=C1/NCCC1C>>C=C(C)C1=NCCC1C.O  35.4 ± 0.7  2.1 ± 0.7
C/C(CO)=C1/NCCC1C>>C/C(CO)=C1/[NH2+]CC[C-]1C  83.3 ± 0.7  53.1 ± 0.7
CCC(O)C(=O)Br>>Br.CCC=O.[C-]#[O+]  32.0 ± 0.5  20.0 ± 0.6
CCC(O)C(=O)Br>>Br.CCC(O)=C=O  49.3 ± 0.5  39.6 ± 0.5
CCC(O)C(=O)Br>>CCC(O)Br.[C-]#[O+]  56.6 ± 0.5  7.3 ± 0.5
CCC(O)C(=O)Br>>CCC(Br)C(=O)O  65.6 ± 0.5  -12.8 ± 0.5
CCC(O)C(=O)Br>>C/C=C/C(=O)Br.O  75.7 ± 0.5  10.3 ± 0.5
CCC(O)C(=O)Br>>CC/C(O)=C(\O)Br  80.5 ± 0.5  16.2 ± 0.5
C/C(=N\N)[C@H](Cl)[C@H](C)O>>C[C@@H]1O[C@](C)(NN)[C@@H]1Cl  55.6 ± 0.6  16.4 ± 0.7
C/C(=N\N)[C@H](Cl)[C@H](C)O>>C/C(NN)=C(\Cl)C(C)O  62.9 ± 0.6  15.4 ± 0.6
C/C(=N\N)[C@H](Cl)[C@H](C)O>>C/C=C(Cl)\C(C)=N\N.O  72.1 ± 0.6  15.5 ± 0.6
C=NC1=CCO[C]1>>C=CC(=C=O)N=C  13.8 ± 0.5  -31.4 ± 0.5
NC1OCC=C1F>>N=C/C(F)=C\CO  56.3 ± 0.5  6.2 ± 0.5
NC1OCC=C1F>>C=CC(F)C(N)=O  63.2 ± 0.5  -20.4 ± 0.5
NC1OCC=C1F>>Fc1ccoc1.N  65.4 ± 0.5  4.1 ± 0.5
NC1OCC=C1F>>N=COC/C=C/F  77.6 ± 0.5  5.6 ± 0.5
C=C[Si](C)(O)N(O)C(=C)C=O>>C[Si@]1(O)[C@@H]2CCC(=CO2)N1O  56.7 ± 0.8  45.8 ± 0.8
C=C[Si](C)(O)N(O)C(=C)C=O>>C=C(C=O)N1O[C@H](C)[Si@]1(C)O  57.2 ± 0.8  2.9 ± 0.8
C=C[Si](C)(O)N(O)C(=C)C=O>>C[Si@]1(O)[C@H]2CCC(=CO2)N1O  58.2 ± 0.8  46.9 ± 0.8
C=C[Si](C)(O)N(O)C(=C)C=O>>C[Si]1(O)CCCC(=C=O)N1O  63.3 ± 0.8  -6.5 ± 0.8
C=C[Si](C)(O)N(O)C(=C)C=O>>C=C(C=O)N(O)[Si@]1(C)O[C@H]1C  75.9 ± 0.8  32.1 ± 0.8
C[BH-](C)OC(=[OH+])C[N+](=O)[O-]>>C[BH-](C)O/C(O)=C/[N+](=O)O  55.9 ± 0.7  8.9 ± 0.7
C[BH-](C)OC(=[OH+])C[N+](=O)[O-]>>CCBOC(C)(O)ON=O  68.4 ± 0.7  -26.4 ± 0.7
FC1=C2NNC1O2>>F[C@]12[C]NN[C@H]1O2  1.2 ± 2.1  -78.9 ± 2.1
CB[C@H](C)[C@](C)(N)COC>>CB/C(C)=C(\C)COC.N  47.7 ± 0.7  13.1 ± 0.7
CB[C@H](C)[C@](C)(N)COC>>CB[C@H](C)[C@](C)([NH3+])[CH-]OC  74.0 ± 0.7  71.5 ± 0.7
CB[C@H](C)[C@](C)(N)COC>>C.CBC(C)/C(N)=C/OC  98.1 ± 0.7  11.7 ± 0.7